Calculated reaction energies (gas phase, electronic energies; reactants and products apart; closed-shell steps only; machine-learned potential)

Reactant: NOC1=NCC(N)C1=C=O
Product: N[C@@H]1CN=C2ONC(=O)[C@H]21
Reaction energy: -61 ± 3 kJ/mol

Reactant: NOC1=NCC(N)C1=C=O
Product: NOC1=NCC(N)=C1C=O
Reaction energy: -83 ± 3 kJ/mol

Reactant: NOC1=NCC(N)C1=C=O
Product: NOC1=C(C=O)C(N)C=N1
Reaction energy: +24 ± 3 kJ/mol

---

Reactant: C=CC(O)(Cl)Cl.C=NC(C)Br
Product: C=CC(=O)Cl.C=NC(C)Br.Cl
Reaction energy: -12 ± 3 kJ/mol

Reactant: C=CC(O)(Cl)Cl.C=NC(C)Br
Product: C/C(Br)=N\CCCC(O)(Cl)Cl
Reaction energy: -120 ± 3 kJ/mol

Reactant: C=CC(O)(Cl)Cl.C=NC(C)Br
Product: C=NC(C)(Br)CCC(O)(Cl)Cl
Reaction energy: -126 ± 3 kJ/mol

---

Reactant: C=C=NOC=S.CC1=NC1(C)F
Product: C=C(NOC=S)N1C(=C)C1(C)F
Reaction energy: -82 ± 4 kJ/mol

Reactant: C=C=NOC=S.CC1=NC1(C)F
Product: C=C(F)N(OC=S)C1(C)N=C1C
Reaction energy: -94 ± 4 kJ/mol

---

Reactant: CCC1=C(C)OCC/C1=C/F
Product: C=C/C(=C/F)C(CC)C(C)=O
Reaction energy: +11 ± 3 kJ/mol

---

Reactant: CC1ON(C)PS1
Product: CC=O.CN=[PH]=S
Reaction energy: -35 ± 2 kJ/mol

---

Reactant: CCNN1CC1C
Product: C=CCNNCC
Reaction energy: -21 ± 2 kJ/mol

Reactant: CCNN1CC1C
Product: CC[NH2+]N1[CH-]C1C
Reaction energy: +259 ± 2 kJ/mol

Reactant: CCNN1CC1C
Product: CC[NH2+]N1C[C-]1C
Reaction energy: +267 ± 2 kJ/mol

---

Reactant: CC(C)(C=N)C1=CCC1
Product: C=CC(=C)C(C)(C)C=N
Reaction energy: -26 ± 3 kJ/mol

Reactant: CC(C)(C=N)C1=CCC1
Product: CC1(C)[C@@H](N)[C@]12C=CC2
Reaction energy: +59 ± 3 kJ/mol

Reactant: CC(C)(C=N)C1=CCC1
Product: CC1(C)C=NC12CCC2
Reaction energy: +15 ± 3 kJ/mol

Reactant: CC(C)(C=N)C1=CCC1
Product: C#N.CC(C)=C1CCC1
Reaction energy: +28 ± 3 kJ/mol

Reactant: CC(C)(C=N)C1=CCC1
Product: C#N.CC(C)C1=CCC1
Reaction energy: +42 ± 3 kJ/mol

---

Reactant: C=C=C=C(C)CCBr
Product: Br.C=C=C=C(C)C=C
Reaction energy: +73 ± 2 kJ/mol

Reactant: C=C=C=C(C)CCBr
Product: CC#C/C(C)=C/CBr
Reaction energy: -45 ± 2 kJ/mol

Reactant: C=C=C=C(C)CCBr
Product: C=C(C#CC)CCBr
Reaction energy: -42 ± 2 kJ/mol

Reactant: C=C=C=C(C)CCBr
Product: CC#C[C@@]1(C)C[C@H]1Br
Reaction energy: +1 ± 2 kJ/mol

---

Reactant: C=C(N)N(C)O.NOC(F)SBr
Product: CN(O)[C@@H](N)CNO[C@H](F)SBr
Reaction energy: -73 ± 4 kJ/mol

---

Reactant: NCC(=C=C=C=O)N=O
Product: C=N.O=C=C=C=C=NO
Reaction energy: +130 ± 3 kJ/mol

Reactant: NCC(=C=C=C=O)N=O
Product: N/C=C(/C=C=C=O)N=O
Reaction energy: -80 ± 3 kJ/mol

Reactant: NCC(=C=C=C=O)N=O
Product: N/C=C(\N=O)C1=CC1=O
Reaction energy: -49 ± 3 kJ/mol

Reactant: NCC(=C=C=C=O)N=O
Product: O=NC1C#CC(=O)NC1
Reaction energy: +38 ± 3 kJ/mol

Reactant: NCC(=C=C=C=O)N=O
Product: O=NC1=C=CC(=O)NC1
Reaction energy: -29 ± 9 kJ/mol

---

Reactant: C=C(O)C(=S)CCl
Product: O=C1CC1(S)CCl
Reaction energy: +86 ± 2 kJ/mol

Reactant: C=C(O)C(=S)CCl
Product: C=C(S)C(=O)CCl
Reaction energy: -11 ± 2 kJ/mol

Reactant: C=C(O)C(=S)CCl
Product: C=C(O)/C(S)=C\Cl
Reaction energy: +33 ± 2 kJ/mol

Reactant: C=C(O)C(=S)CCl
Product: CC(=O)C(=S)CCl
Reaction energy: -19 ± 2 kJ/mol

---

Reactant: CCCOC(Br)=C=NN
Product: C=CC.N/N=C/C(=O)Br
Reaction energy: -90 ± 3 kJ/mol

Reactant: CCCOC(Br)=C=NN
Product: CCCO/C(Br)=C\N=N
Reaction energy: -62 ± 3 kJ/mol